Loss of bromide, calculated (gas phase, electronic energies; relative to the pair in contact; products in contact; machine-learned potential, ±3 kJ/mol)

(barrier, reaction energy; kJ/mol)
C=[N+]([O-])[O-].COCOCBr → C=O.C=[N+]([O-])OCOC.[Br-]: 106, -31
C[Si](C)(Cl)CBr.[BH4-] → B.C[Si](C)(C)Cl.[Br-]: 43, -107
BrC1CO1.C=[N+]([O-])[O-] → C[N+](=O)[O-].[Br-].[C]1CO1: 93, 37
C=[N+]([O-])[O-].COCOCBr → C=O.COCC[N+](=O)[O-].[Br-]: 123, -126